[1,2] shift of a group, calculated (gas phase, electronic energies; closed-shell steps only; from a machine-learned potential)

(barrier, reaction energy; kcal/mol)
ONC([SiH3])OOPBr → O=[PH](Br)OC([SiH3])NO: 14.0 ± 2.1, -91.7 ± 0.6
C[C@@H]1C[C@]1(N)C=S → C[C@@H]1CC(=[NH2+])[C@H]1[S-]: 19.9 ± 0.5, 14.7 ± 0.5
O=[N+]([O-])COP(=O)(O)OP(=O)(O)O → O=NOCOP(=O)(O)OP(=O)(O)O: 51.4 ± 0.9, -2.7 ± 0.9
C=C(NN)C(=O)CO → NN[C]CC(=O)CO: 57.0 ± 0.6, 31.6 ± 0.6
F[C@@H]1NO[C@@H]2CC[C@]12CCl → [O-][NH+]1C(F)C2(CCl)CCC12: 58.7 ± 2.1, 34.3 ± 0.7
C[C@@H](O)[C@@](C)(Cl)ONC=O → CC(O)C(C)(Cl)[NH+]([O-])C=O: 66.6 ± 2.1, 30.2 ± 0.7